Easiest reactions found, calculated (gas phase, no zero-point energy; machine-learned potential, ±0.6 kcal/mol)

reaction, barrier, reaction energy (kcal/mol)
CC(C)(C)[N+]#CC=N>>CC(C)C[N+]#CC=N,34.7,5.9